Computed reactions and their energies (electronic energies, gas phase; products apart; from a machine-learned potential, ±0.4 kcal/mol)

reactant: CC1=C2O[CH:2](C=C1)[CH2:1]2
product: CC1=CC=[CH:2]OC1=[CH2:1]
bonds: broken C1–C2
reaction energy: -68.2 kcal/mol

reactant: CC1=C2C[CH:1](C=C1)[O:2]2
product: CC1=CC=[CH:1]CC1=[O:2]
bonds: broken C1–O2
reaction energy: -84.9 kcal/mol

reactant: C[C:1]1=[C:2]2[CH2:3][CH:4](C=C1)[O:5]2
product: C[C:1]1=CC=[CH:4][CH2:3]1.[C-:2]#[O+:5]
bonds: broken C1–C2, C2–C3, C4–O5; formed C1–C3
reaction energy: -71.9 kcal/mol

reactant: CC1=[C:1]2[CH2:2][CH:3](C=C1)[O:4]2
product: CC(/C=C\[CH:3]=[CH2:2])=[C:1]=[O:4]
bonds: broken C1–C2, C3–O4
reaction energy: -53.7 kcal/mol

reactant: CC1=C2OC([CH2:1]2)[CH:2]=C1
product: CC1=C[CH2:2]C2OC1=[CH:1]2
bonds: broken C1–H3; formed C2–H3
reaction energy: +0.8 kcal/mol